Computed activation energies (gas phase, no zero-point energy; relative to separate molecules; closed-shell steps only)

reaction, barrier (kcal/mol)
C=CCCN/C(C)=N/C>>CC1=NCCC(C)N1C,50.5 ± 0.6
C=CCCN/C(C)=N/C>>C=CC.C=N/C(C)=N/C,51.9 ± 0.6
C=CCCN/C(C)=N/C>>CC1=NCCCCN1C,55.9 ± 0.6
C=CCCN/C(C)=N/C>>C.C=CCCN=C=NC,95.6 ± 0.7
[Cl][Al-]([Cl])([Cl])[Br+]CC1CCC1>>[Cl][Al-]([Cl])([Br])[Cl+]C1CCCC1,24.1 ± 0.7
[Cl][Al-]([Cl])([Cl])[Br+]CC1CCC1>>CC1([Cl+][Al-]([Cl])([Cl])[Br])CCC1,32.1 ± 0.7
CC(=O)C(=N)C(N)N>>CC(=O)C(=N)C=N.N,56.0 ± 0.6
CC(=O)C(=N)C(N)N>>C=C(O)C(=N)C(N)N,72.8 ± 0.6
CC(=O)C(=N)C(N)N>>CC(=O)C(N)=C(N)N,77.7 ± 0.6
C=C1C(=N)C1C.CC1=C=NNC1>>C=C1[C@@H](C)[C@]1(N)c1n[nH]cc1C,4.3 ± 0.9
CN1SC(N)OC(=O)C1(N)N>>CN(SC=O)C(N)(N)C(N)=O,34.5 ± 0.8
CN1SC(N)OC(=O)C1(N)N>>CN(SC=N)C(N)(N)C(=O)O,35.5 ± 0.8
CN1SC(N)OC(=O)C1(N)N>>CNSC(N)OC(=O)C(=N)N,51.7 ± 0.8
CN1SC(N)OC(=O)C1(N)N>>CN(SC(N)=O)C(N)(N)C=O,62.5 ± 0.8
CN1SC(N)OC(=O)C1(N)N>>CN(S)C(N)(N)C(=O)OC=N,63.9 ± 0.8
CC(=N)CCSN>>CC1(N)CCSN1,48.9 ± 0.5
CC(=N)CCSN>>C=C(N)CCSN,67.6 ± 0.5
CC(=N)CCSN>>CC#N.CCSN,100.8 ± 0.6
C=C1C=CC(S)NC1=C>>C=C1C=CC([S-])[NH+]=C1C,32.4 ± 0.6
C=C1C=CC(S)NC1=C>>C=C1C=CC([S-])[NH2+]C1=C,34.5 ± 0.6
C=C1C=CC(S)NC1=C>>C=c1cccnc1=C.S,35.0 ± 0.6
C=C1C=CC(S)NC1=C>>C=C1NC=CC=C1CS,48.4 ± 2.1
C#CN(CN(C)Cl)C(C)=S>>C#C[N+]1=C(C)SN(C)C1.[Cl-],33.1 ± 0.7
C#CN(CN(C)Cl)C(C)=S>>C#CN(CN=C)C(C)=S.Cl,54.6 ± 2.1
C#CN(CN(C)Cl)C(C)=S>>C#CN(/C=N/C)C(C)=S.Cl,55.6 ± 2.1
C#CN(CN(C)Cl)C(C)=S>>CN(Cl)CN1[C]CCC1=S,56.5 ± 0.7
C#CN(CN(C)Cl)C(C)=S>>C#CN(CN(C)Cl)C(=C)S,61.7 ± 0.7
C#CN(CN(C)Cl)C(C)=S>>C=C=NCN(C)Cl.C=C=S,68.5 ± 0.7
CCC(CCl)/C(=C\F)CO>>C=C(CC)/C(=C\F)CO.Cl,58.8 ± 0.7
CCC(CCl)/C(=C\F)CO>>C=C.OC/C(=C/CCl)CF,64.9 ± 0.7
CCC(CCl)/C(=C\F)CO>>CC[C@@H](CCl)[C@H](C=O)CF,70.6 ± 0.7
CCC(CCl)/C(=C\F)CO>>CC[C@@H](CCl)[C@]1(CF)CO1,74.8 ± 0.7
CCC(CCl)/C(=C\F)CO>>CC[C@@H](CCl)[C@@]1(CF)CO1,75.2 ± 0.7
CCC(CCl)/C(=C\F)CO>>CC[C@@H](CCl)[C@H]1[C@@H](O)[C@@H]1F,79.6 ± 0.7
CCC(CCl)/C(=C\F)CO>>C=O.CCC(/C=C\F)CCl,86.4 ± 0.7
C=C(SN)[C@@H](Cl)[C@@](C)(N)CC>>CC[C@](C)(N)[C@H](Cl)C(=S)CN,66.9 ± 2.2
C=C(SN)[C@@H](Cl)[C@@](C)(N)CC>>C=C(CCl)SN.CCC(C)=N,97.0 ± 0.8
C=C(SN)[C@@H](Cl)[C@@](C)(N)CC>>CC[C@]1(C)NC[C@H](SN)[C@H]1Cl,102.1 ± 0.8
C=C(SN)[C@@H](Cl)[C@@](C)(N)CC>>CC[C@@]1(N)C[C@@](C)(SN)[C@H]1Cl,105.7 ± 0.8
C=C(SN)[C@@H](Cl)[C@@](C)(N)CC>>CC[C@@]1(N)CC[C@H](SN)[C@H]1Cl,110.1 ± 0.8
C=C(F)C1=C(N)SC1O>>C=C(F)/C(=C\O)C(N)=S,12.0 ± 0.6
C=C(F)C1=C(N)SC1O>>C=C(F)/C(=C/O)C(N)=S,22.2 ± 0.6
C=C(F)C1=C(N)SC1O>>C/C(F)=C1\C(=N)SC1O,27.9 ± 0.6
C=C(F)C1=C(N)SC1O>>C=C(F)C(C=O)C(N)=S,44.0 ± 0.7
FC1(F)CNC1.NCC(F)=C=O>>NCC(F)([C]O)N1CC(F)(F)C1,30.6 ± 0.9